Addition: 15 computed examples (gas phase, no zero-point energy; relative to separate molecules; closed-shell steps only)

barrier, reaction energy in kJ/mol
CCO.COC(=O)OCBr | COC(O)(CCO)OCBr | 352 ± 3 | +21 ± 3
C1=CCC=C1.COC(=O)OC | COC(=O)OCC1C=CCC1 | 251 ± 2 | -88 ± 2
COC(=O)OC[SiH3].S | COC(O)(S)OC[SiH3] | 159 ± 2 | +52 ± 2
COC(=O)OCF.O | COC(O)(O)OCF | 191 ± 2 | +17 ± 2
COC(=O)OCc1ccco1.CS | COC(=O)OCC1(CS)C=CCO1 | 263 ± 4 | -21 ± 4
COC(=O)OCC1CCC1.[SiH4] | COC(O)([SiH3])OCC1CCC1 | 288 ± 3 | +46 ± 3
CNC.COC(=O)OCCCO | CNCC(O)(OC)OCCCO | 360 ± 4 | +35 ± 4
C=CCCOC(=O)OC.C=P | C=PC(C)CCOC(=O)OC | 133 ± 3 | -115 ± 3
COC(=O)OCc1cccs1.F | COC(=O)OCC1(F)CC=CS1 | 226 ± 4 | +28 ± 4
C[O+]1[BH2-]C1(C)C.NC(=O)C(=O)Cl | C[O+]1[BH2-][C@@]1(C)C[C@](O)(Cl)C(N)=O | 327 ± 4 | -49 ± 4
C=COC.COC(=O)OCCCO | COC(=O)OCC[C@@H](O)[C@H](C)OC | 383 ± 2 | -110 ± 2
COCCOC(=O)OC.O | COCCOC(O)(O)OC | 190 ± 2 | +28 ± 2
C/C(O)=N\CN.OCC1NCO1 | C[C@@](O)(NCN)N1CO[C@H]1CO | 187 ± 4 | -33 ± 4
C#N.COC(=O)OCOC(C)=O | COC(O)(C#N)OCOC(C)=O | 202 ± 4 | +40 ± 4
COC(=O)OCC1CO1.O=CO | CO[C@@](O)(OC=O)OC[C@@H]1CO1 | 139 ± 2 | +37 ± 2